Loss of acetaldehyde, calculated barrier and reaction energy (gas phase, no zero-point energy; products apart; closed-shell steps only; machine-learned potential, ±0.7 kcal/mol)

barrier, reaction energy in kcal/mol
C=C(Cl)/C(=C\C)OCC | CC=C=C(C)Cl.CC=O | 58.9 | +17.8
C=C(F)N(C(=O)CC)C(C)O | C=C(F)NC(=O)CC.CC=O | 58.9 | +13.1
CC(O)OC(N)(N)OCO | CC=O.NC(N)(O)OCO | 48.2 | +11.8
CCOC(F)/C(O)=C\O | CC=O.OC/C(O)=C/F | 59.2 | +13.9
C#CC(CCNCC)OC=C | C#C/C=C\CNCC.CC=O | 47.7 | +0.6
C=CO[C@H](O)N(C)[C@@](C)(O)S | CC=O.CN(C=O)C(C)(O)S | 18.7 | -14.5
CC(=N)OCC(C)O | CC=O.COC(C)=N | 108.2 | +16.4
C=C(F)N(C(=O)CC)C(C)O | C=C(F)/N=C(\O)CC.CC=O | 44.8 | +22.6
CC(O)OCSC(=S)OF | CC=O.OCSC(=S)OF | 55.7 | +18.1
C=C(F)N(C(=O)CC)C(C)O | CC=O.CCC(=O)/N=C(/C)F | 38.0 | +9.2